[R]CN=C=N with vinyl alcohol (addition): computed barriers for 12 substituents R (gas phase, electronic energies; relative to separate molecules; lowest routes found; ±0.7 kcal/mol)

R = carbamoyl: C=CO.N=C=NCC(N)=O → N=C(CC=O)NCC(N)=O

barrier, reaction energy (kcal/mol)
R = aminomethyl, 19, -31
R = methyl, 20, -31
R = H, 20, -32
R = carbamoyl, 20, -33
R = tert-butyl, 21, -31
R = dimethylamino, 21, -31
R = cyanomethyl, 21, -31
R = hydroxymethyl, 22, -33
R = methoxy, 22, -32
R = propynyl, 22, -31
R = silyl, 22, -31
R = difluoromethyl, 24, -32